Computed reactions, easiest found (gas phase, electronic energies; reactants and products apart; ±0.5 kcal/mol)

N#CCC(=O)O.S

| product | barrier (kcal/mol) | reaction energy (kcal/mol) | kind |
|---|---|---|---|
| N#CCC(O)(O)S | 41.2 | 2.7 | addition |
| N#CCC(=O)S.O | 46.9 | 6.3 |  |
| N=C(S)CC(=O)O | 49.8 | -8.7 | addition |
| O=C(O)C[C]NS | 59.4 | 42.4 | addition |

CN(C)CC#N.S

| product | barrier (kcal/mol) | reaction energy (kcal/mol) | kind |
|---|---|---|---|
| CN(C)CC(=N)S | 48.6 | -6.7 | addition |
| CNC.N#CCS | 63.8 | 3.4 |  |
| CNCC#N.CS | 70.8 | -0.5 |  |